Computed activation energies (electronic energies, gas phase; ±0.8 kcal/mol)

Reactions of C=NCC(C[SiH3])C(=C=O)OC
1. C=NCC(=O)/C(=C/C[SiH3])OC; barrier 23.9 kcal/mol  ([3,3] sigmatropic shift)
2. C=N[C@@H]1[C@H](C[SiH3])[C@]1(C=O)OC; barrier 41.0 kcal/mol
3. C=NC.COC(=C=O)/C=C/[SiH3]; barrier 58.3 kcal/mol
4. C=NC[C@@H](C[SiH3])[C@H]1[C]OCO1; barrier 69.5 kcal/mol